Loss of hydrogen bromide, calculated (gas phase, electronic energies; products apart; closed-shell steps only; from a machine-learned potential, ±0.03 eV)

barrier, reaction energy in eV
C/N=C/C(C)(Br)N(N)CO | Br.C=C(/C=N/C)N(N)CO | 1.10 | 0.88
C#C[C@@H]1BC[C@@](C)(Br)S1 | Br.C#CC1BC=C(C)S1 | 1.21 | 0.32
C[C@@H]1O[C@H](Br)CC1=O | Br.CC1OC=CC1=O | 1.52 | 0.51
COC1(/N=C\Br)CO1 | Br.[C-]#[N+]C1(OC)CO1 | 1.57 | 0.95
CN1SC[C@@H]1[C@](O)(Br)CF | Br.CN1SCC1C(=O)CF | 1.61 | 0.75
C/N=C/C(C)(Br)N(N)CO | Br.C=N/C=C(\C)N(N)CO | 1.66 | 0.97
C/C=C(/[C@@H](C)O)[C@@H](F)Br | Br.C=C/C(=C\F)C(C)O | 1.88 | 0.82
CN1SC[C@@H]1[C@](O)(Br)CF | Br.CN1SCC1/C(O)=C/F | 1.91 | 1.00
C/C=C/C1=NC(CBr)C1 | Br.C=C1CC(/C=C/C)=N1 | 2.70 | 0.88
O=CC/C(O)=C/Br | Br.O=C=CCC=O | 3.32 | 0.62